Easiest reactions found, calculated (gas phase, no zero-point energy; reactants and products apart; closed-shell steps only; machine-learned potential)

# OC1NN1
→ NNC=O: barrier 43.3 ± 0.3 kcal/mol, energy change -28.1 ± 0.3 kcal/mol
→ C1=NN1.O: barrier 71.1 ± 0.3 kcal/mol, energy change 30.9 ± 0.3 kcal/mol  (loss of water)
→ O=C1NN1.[H][H]: barrier 95.3 ± 0.3 kcal/mol, energy change 26.7 ± 0.3 kcal/mol  (loss of hydrogen)

# CC(=O)P(C)C#COC(C)F
→ C=CF.CC(=O)P(C)C=C=O: barrier 38.3 ± 0.8 kcal/mol, energy change -5.1 ± 0.8 kcal/mol
→ CC(=O)P(C)C(=C=O)C(C)F: barrier 59.7 ± 0.8 kcal/mol, energy change -32.4 ± 0.8 kcal/mol  ([1,3] shift of a group)
→ C=CF.CC(=O)P(C)C#CO: barrier 64.0 ± 0.8 kcal/mol, energy change 25.5 ± 0.8 kcal/mol
→ CC(=O)P(C)#C[C@H]1C[C@@H](F)O1: barrier 74.8 ± 2.1 kcal/mol, energy change 42.0 ± 0.8 kcal/mol
→ C=C=O.CPC#COC(C)F: barrier 76.8 ± 0.8 kcal/mol, energy change 31.1 ± 0.8 kcal/mol  (loss of ketene)
→ C=COC#CP(C)C(C)=O.F: barrier 77.1 ± 0.8 kcal/mol, energy change 20.9 ± 0.8 kcal/mol  (loss of hydrogen fluoride)

# CN(O)SS.CSC1=CNC1
→ CS/C(=C/SSN(C)O)CN: barrier 39.0 ± 0.8 kcal/mol, energy change -36.3 ± 0.8 kcal/mol